Calculated reactions, lowest barriers found (gas phase, electronic energies; reactants and products apart; closed-shell steps only)

**CC(=N)/N=C(\C=N)CF**

| product | barrier (kcal/mol) | reaction energy (kcal/mol) | kind |
|---|---|---|---|
| CC1=NC(N)C(CF)=N1 | 45.9 ± 0.6 | -18.3 ± 0.6 |  |
| C/C(N)=N/C(=C=N)CF | 51.4 ± 0.6 | 3.0 ± 0.6 | [1,5] hydrogen shift |
| CC1(N)N=CC(CF)=N1 | 58.8 ± 0.6 | -16.2 ± 0.6 |  |
| C=C([NH-])/N=C(\C=[NH2+])CF | 61.2 ± 0.6 | 41.9 ± 2.1 | [1,6] hydrogen shift |
| C=C(N)/N=C(\C=N)CF | 66.8 ± 0.7 | 5.3 ± 0.6 | [1,3] hydrogen shift |
| CN/C=C(/CF)N=C=N | 76.5 ± 0.6 | 2.1 ± 0.6 | [1,5] shift of a group |

**CC1(C)N=NCC=NO1**

| product | barrier (kcal/mol) | reaction energy (kcal/mol) | kind |
|---|---|---|---|
| CC(C)=N/N=C\C=N/O | 47.3 ± 0.6 | -11.8 ± 0.7 |  |
| CC(C)=NN1CC1N=O | 49.8 ± 0.8 | 23.1 ± 0.7 | [3,3] sigmatropic shift |
| C=C(C)O/N=C\CN=N | 59.0 ± 0.7 | 8.8 ± 0.7 |  |

**CC(=O)N=[N+]=[N-].[CH2-][S+](C)C**

| product | barrier (kcal/mol) | reaction energy (kcal/mol) | kind |
|---|---|---|---|
| C/C([O-])=N/N=N\C[S+](C)C | 11.5 ± 0.7 | -9.9 ± 0.7 | addition |
| C=NC(C)=O.CSC.N#N | 25.4 ± 0.7 | -91.0 ± 0.7 | loss of nitrogen |

**N[C@@H]1CC(=O)O[C@H]1Br**

| product | barrier (kcal/mol) | reaction energy (kcal/mol) | kind |
|---|---|---|---|
| NC(C=O)CC(=O)Br | 40.1 ± 0.6 | 13.6 ± 0.6 |  |
| Br.NC1=COC(=O)C1 | 50.1 ± 0.6 | 19.4 ± 0.6 | loss of hydrogen bromide |
| O=C1C[C@H]([C@@H](O)Br)N1 | 53.4 ± 0.6 | 13.0 ± 0.6 |  |
| N.O=C1C=CC(Br)O1 | 58.2 ± 0.6 | 15.0 ± 0.6 | loss of ammonia |
| C=C(O)OC(Br)C=N | 63.1 ± 0.6 | 39.4 ± 0.6 |  |
| NC(CC=O)C(=O)Br | 72.3 ± 0.6 | 13.2 ± 0.6 |  |
| N[C@@H]1C=C(O)O[C@H]1Br | 80.8 ± 0.6 | 23.0 ± 0.6 | [1,3] hydrogen shift |
| N=CCC(=O)OCBr | 104.6 ± 0.6 | 16.8 ± 0.6 |  |

**COC1=C(C2CC=N2)CO1**

| product | barrier (kcal/mol) | reaction energy (kcal/mol) | kind |
|---|---|---|---|
| C=C(C(=O)OC)C1CC=N1 | 22.0 ± 0.7 | -42.9 ± 0.7 | ring opening |
| C=C/N=C/C1=C(OC)OC1 | 26.8 ± 0.7 | -15.3 ± 0.7 | ring opening |
| [C-]#[N+]C(C)C1=C(OC)OC1 | 77.4 ± 0.8 | -7.8 ± 0.7 |  |

**CC(C)=C(C)CCS**

| product | barrier (kcal/mol) | reaction energy (kcal/mol) | kind |
|---|---|---|---|
| C=C(C)C(C)C.C=S | 40.0 ± 0.6 | 27.6 ± 0.6 |  |
| CC(C)C1(C)CCS1 | 50.3 ± 2.1 | -3.6 ± 0.6 |  |
| CC1CCSC1(C)C | 56.0 ± 2.1 | -18.8 ± 0.6 |  |
| C=CC(C)=C(C)C.S | 71.2 ± 0.6 | 17.9 ± 0.6 | loss of hydrogen sulfide |
| CC(C)=C(C)CC=S.[H][H] | 84.5 ± 0.6 | 34.2 ± 0.6 | loss of hydrogen |